Calculated start, saddle point and product (gas phase, no zero-point energy; ±0.5 kcal/mol)

C=CC#CC(=O)Br → C=CC(Br)=C=C=O ([1,3] shift of a group)

Start (Å)
C -1.13 1.71 -1.01
C 0.05 1.49 -0.41
C 0.42 0.22 0.10
C 0.76 -0.85 0.55
C 1.13 -2.12 1.08
O 2.15 -2.41 1.62
Br -0.27 -3.45 0.81
H -1.39 2.68 -1.39
H -1.86 0.91 -1.12
H 0.77 2.29 -0.31

Saddle point (Å), 35.6 kcal/mol above the start
C -1.61 0.89 -0.78
C -0.35 1.17 -0.42
C 0.54 0.24 0.16
C 1.63 -0.15 0.66
C 1.82 -1.44 1.11
O 2.43 -2.29 1.57
Br -0.56 -2.11 0.48
H -2.23 1.65 -1.22
H -2.01 -0.11 -0.62
H 0.07 2.16 -0.57

Product (Å), 2.8 kcal/mol from the start
C -1.71 0.93 -0.83
C -0.46 0.85 -0.36
C 0.17 -0.33 0.20
C 1.42 -0.34 0.64
C 2.30 -1.14 1.18
O 3.20 -1.70 1.66
Br -0.92 -1.91 0.30
H -2.08 1.86 -1.23
H -2.38 0.09 -0.81
H 0.20 1.71 -0.39

Bond lengths, start to saddle to product (Å; atoms in order): C5–Br7 1.95, 2.56, 3.42; C3–Br7 3.80, 2.62, 1.92